Calculated reaction path (gas phase, no zero-point energy; machine-learned potential, ±2 kJ/mol)

[CH2-]C#N.[SiH3]CCBr → N#CCCC[SiH3].[Br-] (substitution at carbon)

16
reactant, positions in Å
C 0.84 0.21 0.79
C -0.55 0.24 1.38
Br -0.78 1.78 2.61
Si 1.21 1.63 -0.39
H 1.58 0.17 1.59
H 0.89 -0.72 0.22
H -0.78 -0.62 1.99
H -1.31 0.37 0.62
H 0.03 2.42 -0.78
H 2.07 2.59 0.37
H 2.05 1.23 -1.54
C -1.30 -2.27 -1.00
C -0.85 -1.09 -1.56
N -0.43 -0.06 -1.95
H -0.78 -3.18 -1.26
H -2.35 -2.35 -0.76

16
transition state, 28 kJ/mol above the reactant
C 0.83 0.11 0.54
C -0.58 -0.04 1.07
Br -0.64 1.55 2.69
Si 1.18 1.77 -0.25
H 1.54 -0.07 1.35
H 1.00 -0.64 -0.23
H -0.82 -0.85 1.73
H -1.39 0.37 0.50
H -0.05 2.36 -0.81
H 1.78 2.74 0.70
H 2.17 1.59 -1.34
C -1.27 -1.87 -0.56
C -0.77 -1.29 -1.72
N -0.27 -0.72 -2.62
H -0.79 -2.80 -0.26
H -2.35 -1.88 -0.46

16
product, -217 kJ/mol relative to the reactant
C 0.75 -0.16 0.73
C -0.71 -0.62 0.60
Br -0.70 2.09 2.90
Si 1.18 1.47 -0.13
H 0.93 0.05 1.78
H 1.43 -0.95 0.41
H -0.95 -1.29 1.43
H -1.37 0.23 0.71
H -0.02 2.23 -0.52
H 2.07 2.28 0.71
H 1.94 1.18 -1.38
C -1.01 -1.40 -0.68
C -0.84 -0.64 -1.92
N -0.72 -0.07 -2.92
H -0.37 -2.28 -0.74
H -2.05 -1.76 -0.66

Changing bonds at start, saddle and product (Å; atoms numbered as listed): C2–Br3 1.98, 2.27, 3.55; C2–C12 3.54, 2.55, 1.53


CC(=O)CCBr.[Cl-] → CC(=O)CCCl.[Br-] (substitution at carbon)

14
reactant, positions in Å
C 0.51 -0.53 0.35
C 1.51 -0.59 -0.79
Br 2.69 -2.14 -0.59
C -0.15 0.83 0.41
C -1.60 0.84 0.78
O 0.48 1.85 0.21
H 1.01 -0.68 1.31
H -0.25 -1.30 0.20
H 2.17 0.27 -0.80
H 0.99 -0.72 -1.73
H -2.13 0.39 -0.07
H -1.94 1.85 0.96
H -1.77 0.21 1.65
Cl -1.60 -0.86 -2.23

14
transition state, 64 kJ/mol above the reactant
C 0.33 -0.64 0.22
C 1.05 -0.70 -1.09
Br 3.24 -1.63 -0.36
C -0.16 0.76 0.53
C -1.59 0.88 0.96
O 0.58 1.72 0.48
H 1.02 -0.92 1.02
H -0.50 -1.34 0.21
H 1.58 0.16 -1.44
H 1.01 -1.57 -1.70
H -2.22 0.57 0.13
H -1.82 1.91 1.24
H -1.79 0.21 1.80
Cl -0.83 0.01 -2.33

14
product, -26 kJ/mol relative to the reactant
C 0.07 -0.46 -0.52
C 0.64 -0.16 -1.88
Br 1.72 -2.16 2.17
C -0.26 0.76 0.29
C -0.91 0.49 1.62
O 0.03 1.88 -0.08
H 0.79 -1.03 0.08
H -0.81 -1.11 -0.60
H 1.35 0.66 -1.83
H 1.10 -1.03 -2.32
H -1.85 -0.04 1.47
H -1.08 1.42 2.15
H -0.25 -0.18 2.18
Cl -0.63 0.37 -3.05

Changing bonds at start, saddle and product (Å; atoms numbered as listed): C2–Br3 1.96, 2.48, 4.65; C2–Cl14 3.44, 2.36, 1.80